Calculated reaction energies (electronic energies, gas phase; products apart; from a machine-learned potential, ±0.8 kcal/mol)

reactant: C=C[C@@H](C#CO[C@H](C)N)OC
product: C=CC(C=C=O)OC.CC=N
reaction energy: -12.2 kcal/mol

reactant: C=C[C@@H](C#CO[C@H](C)N)OC
product: C=CC(C=C=O)OC.C=CN
reaction energy: -9.2 kcal/mol

reactant: C=C[C@@H](C#CO[C@H](C)N)OC
product: C=C/C(=C\[C]OC(C)N)OC
reaction energy: +5.7 kcal/mol

reactant: C=C[C@@H](C#CO[C@H](C)N)OC
product: CO[C@@H]1C2=C(O[C@H](C)N)C[C@@H]21
reaction energy: +30.7 kcal/mol

reactant: C=C[C@@H](C#CO[C@H](C)N)OC
product: C#C.COC=C=COC(C)N
reaction energy: +31.2 kcal/mol

reactant: C=C[C@@H](C#CO[C@H](C)N)OC
product: CO[C@H]1C=C[C@H]2O[C@H](C)[NH2+][C-]12
reaction energy: +4.3 kcal/mol

reactant: C=C[C@@H](C#CO[C@H](C)N)OC
product: C.C=CC(C#COC=N)OC
reaction energy: +18.1 kcal/mol